Calculated reactions (electronic energies, gas phase; ±0.02 eV)

{"reactant": "S=C1OC2=CC2O1", "reactions_ev": [{"product": "O=C1C=C1.O=C=S", "barrier": 0.22, "type": "retro-[4+2] cycloaddition"}]}